Isomers by computed energy, kcal/mol (electronic energies, gas phase; best shapes found; ±0.7 kcal/mol)

| isomer | energy |
|---|---|
| C/[S+]=C(/CS(C)=O)O[B-](F)(F)F | 0.0 |
| CSC1(F)C[S+](C)O[B-](F)(F)O1 | 6.4 |
| CS/C(=C\[S+](C)O)O[B-](F)(F)F | 9.1 |
| CSC1([OH+][B-](F)(F)F)CS(=O)C1 | 14.4 |
| [CH2-][S+]1CC([OH+][B-](F)(F)F)(SC)O1 | 33.8 |

| isomer | energy |
|---|---|
| O=NC1=CCSCC1 | 0.0 |
| C1CC2=NOC2CS1 | 0.2 |
| CC1SCC=C1N=O | 2.1 |
| C=C/C(=C\CS)N=O | 21.5 |
| C=CC(CC=S)N=O | 26.8 |

| isomer | energy |
|---|---|
| C=C/C(CSC=O)=N\C | 0.0 |
| C=C=C(CSCO)N=C | 28.1 |
| C=C=C1CSCON1C | 56.8 |
| C=NOCSCC#CC | 57.0 |

| isomer | energy |
|---|---|
| O=C(F)C1([SiH2]Br)COCN1 | 0.0 |
| O=C(F)C1(Br)NCOC[SiH2]1 | 28.3 |
| C=NC(Br)([SiH2]CO)C(=O)F | 40.6 |
| N=COC[SiH2]/C(Br)=C(\O)F | 49.5 |